Lowest calculated barriers found (gas phase, electronic energies; products apart; closed-shell steps only)

{"reactant": "C=NCCOC(C)OC", "reactions_kcal_mol": [{"product": "[CH2-][NH+]1CCOC1(C)OC", "reaction_energy": 43.8, "barrier": 62.6, "error": 2.1}, {"product": "C=COCCN=C.CO", "reaction_energy": 20.9, "barrier": 67.6, "error": 0.6, "type": "loss of methanol"}, {"product": "C=NCCOCC.C=O", "reaction_energy": 17.9, "barrier": 84.1, "error": 0.6, "type": "loss of formaldehyde"}, {"product": "C=N[C@@H](C)O[C@@H](C)OC", "reaction_energy": -6.4, "barrier": 92.0, "error": 0.7}, {"product": "COC1CCNCCO1", "reaction_energy": -14.1, "barrier": 92.8, "error": 0.7}, {"product": "C.C=NCCOC(C)=O", "reaction_energy": -20.4, "barrier": 99.4, "error": 0.6, "type": "loss of methane"}, {"product": "C=N[C@@H](C)O[C@H](C)OC", "reaction_energy": -6.0, "barrier": 109.3, "error": 0.6}]}